Calculated reactions, lowest barriers found (gas phase, no zero-point energy; products apart; closed-shell steps only; machine-learned potential)

Start: COC(C#N)(CCC(=O)O)OC

| product | reaction energy (kJ/mol) | barrier (kJ/mol) | kind |
|---|---|---|---|
| C=O.COC(=C=N)CCC(=O)O | 178 ± 4 | 259 ± 4 | loss of formaldehyde |
| COC.N#CC(=O)CCC(=O)O | 47 ± 4 | 308 ± 4 |  |
| COC(C#N)(CC=C(O)O)OC | 93 ± 4 | 310 ± 4 | [1,3] hydrogen shift |
| CCC(C#N)(OC)OC.O=C=O | -22 ± 4 | 319 ± 4 | loss of carbon dioxide |
| COC1(OC)CC=C(O)OC1=N | 103 ± 4 | 372 ± 4 |  |

* * *

Start: CC(=O)N(N)[C@@H](C)[C@@H](C)N

| product | reaction energy (kJ/mol) | barrier (kJ/mol) | kind |
|---|---|---|---|
| C/C(O)=N\N.C/C=C(/C)N | 102 ± 3 | 256 ± 3 |  |
| C.CC(=O)N(N)C(C)C=N | 67 ± 3 | 382 ± 9 | loss of methane |

* * *

Start: COC([SiH3])(CN(C)C)OC

| product | reaction energy (kJ/mol) | barrier (kJ/mol) | kind |
|---|---|---|---|
| CO[SiH2]C(CN(C)C)OC | -137 ± 3 | 179 ± 3 |  |
| CO.COC(=[SiH2])CN(C)C | 155 ± 3 | 281 ± 3 | loss of methanol |
| COC([SiH2-])(CN(C)C)[OH+]C | 298 ± 3 | 300 ± 3 | [1,3] hydrogen shift |
| [CH2-]/[O+]=C(/CN(C)C)OC.[SiH4] | 295 ± 3 | 318 ± 3 |  |